Calculated reaction energies (gas phase, no zero-point energy; relative to separate molecules; from a machine-learned potential, ±1.1 kcal/mol)

reaction, reaction energy (kcal/mol)
BO.C=CC(=O)Cc1ccc(C#N)cc1 -> C/C=C(/Cc1ccc(C#N)cc1)OBO | -53.7
BO.C=CC(=O)Cc1ccc(C#N)cc1 -> BOCCC(=O)Cc1ccc(C#N)cc1 | -13.9
BO.C=CC(=O)Cc1ccc(C#N)cc1 -> N#Cc1ccc(C/C(O)=C\CBO)cc1 | -23.1